Calculated reactions, lowest barriers found (gas phase, electronic energies; machine-learned potential)

Reactant: S=C=C=C1[C@H]2[SiH2][C@@H]12
Product: S=C=C=C1C=C[SiH2]1
Reaction energy: -27.0 ± 0.5 kcal/mol
Barrier: 36.3 ± 0.5 kcal/mol

Reactant: S=C=C=C1[C@H]2[SiH2][C@@H]12
Product: [SiH2]=CC=C=C=C=S
Reaction energy: 0.3 ± 0.5 kcal/mol
Barrier: 41.6 ± 2.1 kcal/mol

Reactant: S=C=C=C1[C@H]2[SiH2][C@@H]12
Product: [S+]#C/C=C1/[C@H]2[SiH-][C@@H]12
Reaction energy: 16.7 ± 0.5 kcal/mol
Barrier: 58.6 ± 0.7 kcal/mol

Reactant: S=C=C=C1[C@H]2[SiH2][C@@H]12
Product: S=C=C=C=C1C[SiH2]1
Reaction energy: -6.0 ± 0.5 kcal/mol
Barrier: 65.5 ± 0.5 kcal/mol